Calculated reactions, lowest barriers found (electronic energies, gas phase; machine-learned potential, ±0.04 eV)

reactant: C=COC/C=C/c1ccncc1
product: C=CC(CC=O)c1ccncc1
reaction energy: -0.57 eV
barrier: 1.39 eV